Lowest calculated barriers found (gas phase, electronic energies; reactants and products apart; closed-shell steps only)

# CC1=C(Cl)SC(=N)CC1

| product | barrier (kcal/mol) | reaction energy (kcal/mol) |
|---|---|---|
| C/C(CCC#N)=C(/S)Cl | 60.6 ± 0.6 | 5.9 ± 0.6 |
| CC1=C(Cl)SC(N)=CC1 | 65.6 ± 0.6 | 5.3 ± 0.6 |
| C=C(C)C(=S)Cl.C=C=N | 66.3 ± 0.7 | 48.5 ± 0.6 |
| CC(CCC#N)C(=S)Cl | 66.4 ± 0.7 | 0.8 ± 0.6 |
| C/C(CC=C=N)=C(/S)Cl | 68.9 ± 0.6 | 32.0 ± 0.6 |
| CC1CC=C([NH-])[S+]=C1Cl | 71.8 ± 0.6 | 54.4 ± 2.1 |
| C/C(=C/CC=N)C(=S)Cl | 75.4 ± 0.6 | 21.9 ± 0.6 |

# CC(C)(CN)CF

| product | barrier (kcal/mol) | reaction energy (kcal/mol) |
|---|---|---|
| C=C(C)C.F.[CH]N | 76.1 ± 0.5 | 70.1 ± 0.5 |
| CCC(C)(F)CN | 84.2 ± 0.5 | -4.4 ± 0.5 |
| C=C(C)CN.CF | 93.7 ± 2.1 | 27.0 ± 0.5 |
| C=N.CC(C)CF | 104.7 ± 0.6 | 23.4 ± 0.5 |
| CC(C)(N)CCF | 120.2 ± 0.5 | -1.1 ± 0.5 |

# C/N=C(\F)SCl.CN(O)P(C)O

| product | barrier (kcal/mol) | reaction energy (kcal/mol) |
|---|---|---|
| CN[C-](F)[S+](Cl)OP(C)N(C)O | 9.7 ± 0.8 | 7.7 ± 0.8 |
| CNC(F)(ON(C)P(C)O)SCl | 40.2 ± 0.9 | -20.3 ± 0.8 |